Computed reactions, easiest found (gas phase, electronic energies; relative to the pair in contact; products in contact; closed-shell steps only; from a machine-learned potential, ±0.8 kcal/mol)

# CC#[O+].O=[N+]([O-])c1ccccc1
→ CO[N+](=O)c1ccccc1.[C-]#[O+]: barrier 64.0 kcal/mol, energy change 6.3 kcal/mol  (substitution at carbon)